[1,5] shift of a group, calculated (gas phase, electronic energies; closed-shell steps only)

reaction energy in kJ/mol
CN1OC=C1N=O | CN1ON=C1C=O | -127 ± 2
C[C@H]1C[C@H](Cl)C=C(F)C1=S | CC1CC=CC(F)=C1SCl | 29 ± 3
[SiH3]/N=C/N=C=C1CC[SiH2]1 | [SiH3]N1/C=N\C#CCC[SiH2]1 | -97 ± 3
C=C(C)/N=C(/O)N(O)Cl | C/C(CCl)=N\C(O)=N/O | -139 ± 3
CSC1=CC=CC(=O)C1N | CSC1=CC(=O)C(N)C=C1 | -7 ± 3
C=C(C)/N=C(/O)N(O)Cl | C/C(CO)=N/C(O)=N/Cl | -195 ± 3
SC1=CC(S)C=C1 | SC1=CC=CC1S | -7 ± 2
CC1=C(N=S)CCC1O | CC1=CCC/C1=N\SO | -62 ± 9
S=C=C=CCCl | C=CC#CSCl | 25 ± 2
C/C(C=O)=N/CC(C)(O)F | C=N/C(C)=C\OC(C)(O)F | 46 ± 3
C=C/N=C(\OC)N(C)C | CC/C=N\C(=O)N(C)C | -125 ± 3
C=C(C)/N=C(/O)N(O)Cl | C/C(CCl)=N/C(O)=N/O | -157 ± 3